Loss of acetaldehyde, calculated reaction energy (gas phase, no zero-point energy; products apart; closed-shell steps only; machine-learned potential, ±0.5 kcal/mol)

reaction energy in kcal/mol
CC(O)CCCC=C=N>>CC=O.CCCC=C=N  +13.2
C=CO/C(C=C)=C\C>>C=C=C=CC.CC=O  +29.4
C=COC(C)(CC)OC(=C)O>>C=C(O)O/C(C)=C\C.CC=O  +9.6
CCOCCBr>>CC=O.CCBr  +2.6
C=N/N=C/COCC>>C=CNN=C.CC=O  +8.3
C/C=C/N(S)C(C)OC>>CC(C)/C=N/S.CC=O  -1.9